Isomers by computed energy, kcal/mol (gas phase, electronic energies; best shapes found; from a machine-learned potential, ±0.7 kcal/mol)

N#C/C=C(/O)COCO  0.0
NC#CC(=O)COCO  30.7
N=C=C=C(O)COCO  41.1

---

N[C@H](O)[C@@H]1ON=C[C@@]1(Cl)CBr  0.0
N[C@@H]1O[C@H]2NO[C@@H]1[C@]2(Cl)CBr  9.3
N[C@H](O)[C@@H]1ON[C][C@@]1(Cl)CBr  35.3

---

C/N=C1\C(C)=NC1(C)S  0.0
C/N=C1\[C@H](C)N2S[C@@]12C  13.7
C/[NH+]=C1\C(C)=NC1(C)[S-]  23.3
C/N=C1\C(C)=[NH+]C1(C)[S-]  24.9

---

CN1C(=O)C(CCl)CC1=S  0.0
CN1C(=O)C(C)(Cl)CC1=S  0.6
CSC1=NC(=O)C(C)(Cl)C1  12.8
CN1C(=O)C(C)(Cl)C=C1S  19.5
COC1=NC(=S)CC1(C)Cl  27.6
CNC(=O)C(C)(Cl)C=C=S  35.5
C[NH+]1C(=O)C(C)(Cl)C=C1[S-]  45.0